Computed barriers and reaction energies (gas phase, no zero-point energy; relative to separate molecules; products apart, ions in contact; closed-shell steps only)

reactant: N[C@@:1]1([Br:2])CN[C@@H:3](O)[O:4]1
product: N[C:1](C/[NH+]=[CH:3]\O)=[O:4].[Br-:2]
bonds: broken C1–Br2, C3–O4
barrier: 7 ± 1 kcal/mol
reaction energy: -9 ± 1 kcal/mol

reactant: N[C@@]1(Br)C[NH:1][C@@H:2]([OH:3])O1
product: NC1(Br)C[N:1]=[CH:2]O1.[OH2:3]
bonds: broken N1–H4, C2–O3; formed O3–H4
barrier: 52 ± 1 kcal/mol
reaction energy: +10 ± 1 kcal/mol

* * *

reactant: CCC(=C(F)F)/[N:1]=C(\C)[OH:2]
product: CCC(=C(F)F)[NH:1]C(C)=[O:2]
bonds: broken O2–H3; formed N1–H3
barrier: 36 ± 1 kcal/mol
reaction energy: -9 ± 1 kcal/mol

reactant: CCC(/N=[C:1](\C)O)=[C:2](F)F
product: CCC1=N[C:1](C)(O)[C:2]1(F)F
bonds: formed C1–C2
barrier: 41 ± 1 kcal/mol
reaction energy: +4 ± 1 kcal/mol

reactant: CCC(/N=C(/O)[CH3:1])=[C:2](F)F
product: CC/C(=N/C(O)=[CH2:1])[CH:2](F)F
bonds: broken C1–H3; formed C2–H3
barrier: 46 ± 1 kcal/mol
reaction energy: +7 ± 1 kcal/mol

reactant: CCC(/N=[C:1](\[CH3:2])[OH:3])=C(F)F
product: CCC(N=[C:1]=[O:3])=C(F)F.[CH4:2]
bonds: broken C1–C2, O3–H4; formed C2–H4
barrier: 86 ± 1 kcal/mol
reaction energy: +6 ± 1 kcal/mol

reactant: CCC(/N=[C:1](\[CH3:2])[OH:3])=C(F)F
product: CCC(N=[C:1]=[CH2:2])=C(F)F.[OH2:3]
bonds: broken C1–O3, C2–H4; formed O3–H4
barrier: 87 ± 1 kcal/mol
reaction energy: +38 ± 1 kcal/mol

reactant: CCC(=C(F)F)/[N:1]=[C:2](/O)[CH3:3]
product: CCC(=C(F)F)[N:1]1[CH:2](O)[CH2:3]1
bonds: broken C3–H4; formed N1–C3, C2–H4
barrier: 87 ± 2 kcal/mol
reaction energy: +36 ± 1 kcal/mol

* * *

reactant: CC1=C(O)[C@:1](C)(N)[C@@H:2]1O
product: CC(/C(O)=[C:1](/C)N)=[CH:2]\O
bonds: broken C1–C2
barrier: 35 ± 1 kcal/mol
reaction energy: -3 ± 1 kcal/mol

reactant: CC1=C(O)[C@:1](C)(N)[C@@H:2]1O
product: CC(/C(O)=[C:1](\C)N)=[CH:2]/O
bonds: broken C1–C2
barrier: 38 ± 1 kcal/mol
reaction energy: -8 ± 1 kcal/mol

reactant: C[C@@]1(N)C(O)=[C:1](C)[C@@H:2]1[OH:3]
product: CC(N)(/C(O)=[CH:1]/C)[CH:2]=[O:3]
bonds: broken C1–C2, O3–H4; formed C1–H4
barrier: 69 ± 1 kcal/mol
reaction energy: -12 ± 1 kcal/mol

reactant: CC1=[C:1]([OH:2])[C@:3](C)(N)[C@@H]1O
product: CC([C@@H](O)[C@@H:3](C)N)=[C:1]=[O:2]
bonds: broken C1–C3, O2–H4; formed C3–H4
barrier: 74 ± 1 kcal/mol
reaction energy: -5 ± 1 kcal/mol

reactant: C[C@@]1([NH2:3])[C@H](O)[C:1](C)=[C:2]1O
product: C[C@@]12[C@H](O)[C@@H:1](C)[C@:2]1(O)[NH:3]2
bonds: broken N3–H4; formed C1–H4, C2–N3
barrier: 78 ± 1 kcal/mol
reaction energy: +13 ± 1 kcal/mol

* * *

reactant: C[C:1](C)([OH:2])[CH2:3]SCF
product: C[C:1](C)=[CH:3]SCF.[OH2:2]
bonds: broken C1–O2, C3–H4; formed O2–H4
barrier: 68 ± 1 kcal/mol
reaction energy: +15 ± 1 kcal/mol

reactant: C[C:2](CSCF)([CH3:1])[OH:3]
product: C[C:2](CSCF)=[CH2:1].[OH2:3]
bonds: broken C1–H4, C2–O3; formed O3–H4
barrier: 71 ± 1 kcal/mol
reaction energy: +17 ± 1 kcal/mol

reactant: C[C:1](C)([OH:2])[CH2:3][S:4]CF
product: C[C:1](C)([CH2:3][OH:2])[S:4]CF
bonds: broken C1–O2, C3–S4; formed C1–S4, O2–C3
barrier: 76 ± 1 kcal/mol
reaction energy: +4 ± 1 kcal/mol

reactant: CC(C)(O)[CH2:1][S:2][CH2:3][F:4]
product: CC(C)(O)[CH2:1][F:4].[S:2]=[CH2:3]
bonds: broken C1–S2, C3–F4; formed C1–F4
barrier: 85 ± 1 kcal/mol
reaction energy: +26 ± 1 kcal/mol

reactant: C[C:1](C)([OH:2])[CH2:3]SCF
product: C[C:1](C)=[O:2].FCS[CH3:3]
bonds: broken C1–C3, O2–H4; formed C3–H4
barrier: 90 ± 1 kcal/mol
reaction energy: +13 ± 1 kcal/mol

reactant: C[C:2](CSCF)([CH3:1])[OH:3]
product: C[C:2](CSCF)=[O:3].[CH4:1]
bonds: broken C1–C2, O3–H4; formed C1–H4
barrier: 90 ± 1 kcal/mol
reaction energy: +10 ± 1 kcal/mol

* * *

reactant: N1OC1[CH:4]=[O:3].N[C:1]1=C[NH:2]OC1
product: N[C@:1]1([C@@H:4]([C@H]2NO2)[OH:3])C=[N:2]OC1
bonds: broken N2–H5; formed C1–C4, H5–O3
barrier: 16 ± 1 kcal/mol
reaction energy: -35 ± 1 kcal/mol

reactant: C1ON[CH:2]=C1[NH2:1].N1OC1[CH:4]=[O:3]
product: C1ON[C@H:2]([C@@H:4]([C@H]2NO2)[OH:3])C1=[NH:1]
bonds: broken N1–H5; formed C2–C4, H5–O3
barrier: 18 ± 1 kcal/mol
reaction energy: -25 ± 1 kcal/mol

reactant: C1ON[CH:2]=C1[NH2:1].N1OC1[CH:4]=[O:3]
product: C1ON[C@H:2]([C@H:4]([C@H]2NO2)[OH:3])C1=[NH:1]
bonds: broken N1–H5; formed C2–C4, H5–O3
barrier: 20 ± 1 kcal/mol
reaction energy: -26 ± 1 kcal/mol

reactant: N1OC1[CH:4]=[O:3].NC1=[CH:1]NO[CH2:2]1
product: NC1=[CH:2]ON[C@@H:1]1[C@@H:4]([C@@H]1NO1)[OH:3]
bonds: broken C2–H5; formed C1–C4, H5–O3
barrier: 22 ± 1 kcal/mol
reaction energy: -24 ± 1 kcal/mol

* * *

reactant: CC(O)[N:2]([O:1]C)[CH2:3]CCl
product: CC(O)/[N:2]=[CH:3]/CCl.C[OH:1]
bonds: broken O1–N2, C3–H4; formed O1–H4
barrier: 57 ± 1 kcal/mol
reaction energy: -17 ± 1 kcal/mol

reactant: CC(O)[N:2]([O:1]C)[CH2:3]CCl
product: CC(O)/[N:2]=[CH:3]\CCl.C[OH:1]
bonds: broken O1–N2, C3–H4; formed O1–H4
barrier: 60 ± 1 kcal/mol
reaction energy: -13 ± 1 kcal/mol

reactant: CON(C(C)O)[CH2:1][CH2:2][Cl:3]
product: CON(C(C)O)[CH:1]=[CH2:2].[ClH:3]
bonds: broken C1–H4, C2–Cl3; formed Cl3–H4
barrier: 60 ± 1 kcal/mol
reaction energy: +17 ± 1 kcal/mol

reactant: CO[N:1](CCCl)[CH:2](O)[CH3:3]
product: CO[NH:1]CCCl.O[CH:2]=[CH2:3]
bonds: broken N1–C2, C3–H4; formed N1–H4
barrier: 78 ± 1 kcal/mol
reaction energy: +24 ± 1 kcal/mol